Calculated reactions, lowest barriers found (gas phase, electronic energies; products apart)

Reactant: CN/C=C(\BCOO)CCO
Product: C=O.CN/C=C(\BO)CCO
Barrier: 20 ± 1 kcal/mol
Reaction energy: -81 ± 1 kcal/mol

Reactant: CCC(C)(O)/C(C)=C(\C)CS
Product: C/C=C(\C)C(C)(O)CC.C=S
Barrier: 49 ± 2 kcal/mol
Reaction energy: +23 ± 1 kcal/mol

Reactant: CCC(C)(O)/C(C)=C(\C)CS
Product: C.CCC(=O)/C(C)=C(\C)CS
Barrier: 85 ± 1 kcal/mol
Reaction energy: +3 ± 1 kcal/mol

Reactant: CCC(C)(O)/C(C)=C(\C)CS
Product: CC.CC(=O)/C(C)=C(\C)CS
Barrier: 85 ± 1 kcal/mol
Reaction energy: +5 ± 1 kcal/mol